[1,5] shift of a group, calculated (gas phase, no zero-point energy; closed-shell steps only; machine-learned potential)

barrier in kcal/mol
C=N/C(Cl)=N\[C@H]1N[C@]1(O)CBr>>OC1(CBr)CN=C(Cl)N=CN1  35.6 ± 0.8
CC#C/C=C\CBr>>C=CC=C=C(C)Br  37.7 ± 0.5
CNC1=CC(C)(CCl)C(S)=N1>>CNC1=NC(S)(CCl)C(C)=C1  41.9 ± 0.8
CNC1=CC(C)(CCl)C(S)=N1>>CNC1=NC(C)(S)C(CCl)=C1  42.4 ± 0.8
COc1ccc(/C=C/CBr)cc1>>C=C/C=C1/C=CC(OC)=CC1Br  43.5 ± 2.2
CSCC(C)(S)OCOCl>>CSCC(C)(OC[O-])[SH+]Cl  43.8 ± 2.1
C#C/C(C)=C(/C)CCl>>C=C(C)C(C)=C=CCl  46.9 ± 0.6
Fc1ccc(/C=C/CBr)cc1>>C=C/C=C1/C=CC(F)=CC1Br  48.6 ± 2.1
C#CC1=NC(=O)CC1=C=S>>C#C/C(N=C=O)=C1/CC1=S  53.6 ± 0.8
C=C1CSCN1N>>N[N+](C[S-])=C1CC1  69.9 ± 0.5
C#C/C(=N\C(C)C)C(C)O>>CC=C=C(/N=C\C)C(C)O  81.4 ± 0.8
CC(=N)/C=C/C#CCF>>C=C=C=CC(F)C(C)=N  82.7 ± 0.6